Ring closure (ring of 6), calculated barrier (electronic energies, gas phase; closed-shell steps only)

(barrier; kcal/mol)
N=C([O-])Cc1ccc(C(F)(F)F)cc1 | O=C1CC2=CC(N1)C(C(F)(F)F)=C[CH-]2 | 61.4 ± 1.0
NC/C=C\C=C\O | OC1[CH-]C=CC[NH2+]1 | 42.4 ± 0.5
C[C@@H]1C=C(C(=S)[C@@H](C)C=O)O1 | C[C@H]1C=[O+][C@H]2C(=C1[S-])O[C@@H]2C | 45.6 ± 2.2
C=NC#CC=C=O | O=C1C=C=C=NC1 | 54.9 ± 0.6
C=C=C(O)/N=C(/C)C#CC | C=C1C(C)=C=C(C)N=C1O | 18.6 ± 0.7
C/C=C(C)/C(C)=C\C=C=O | CC1=C(C)C(C)C(=O)C=C1 | 9.6 ± 0.4
OCC1C=C[CH+]C=C1 | C1=C[C@H]2C=C[C@@H]1C[OH+]2 | 15.4 ± 0.3
O=CC1=C(C=C=S)CC1 | S=C1C=C2CCC2=CO1 | 6.6 ± 0.6